Computed reactions and their energies (gas phase, electronic energies; machine-learned potential, ±2 kJ/mol)

{
  "reactant": "C[C@@]12NO[C@]1(C)N2",
  "reactions_kj_mol": [
    {
      "product": "CC(=N)/C(C)=[NH+]\\[O-]",
      "reaction_energy": -122
    },
    {
      "product": "CC(=N)NC(C)=O",
      "reaction_energy": -373
    },
    {
      "product": "CC1=NC1(C)NO",
      "reaction_energy": -20
    },
    {
      "product": "CC1=NOC1(C)N",
      "reaction_energy": -124
    },
    {
      "product": "CC1=NC(C)ON1",
      "reaction_energy": -170
    }
  ]
}